Computed reactions and their energies (gas phase, electronic energies; products apart; closed-shell steps only)

product, reaction energy (kcal/mol)

From COC(=O)N=C=C=CN
COC(=O)NC#CC=N	-1.5 ± 0.6  ([1,5] hydrogen shift)
COC(=O)N=C=CC=N	-8.4 ± 0.6  ([1,3] hydrogen shift)
COC(N)C#CN=C=O	+12.2 ± 0.6  ([1,5] shift of a group)

From CC(C(N)=C=O)N(C)O
CC(/C(N)=C/[O-])[N+](C)=O	+2.9 ± 2.1  ([1,5] hydrogen shift)
C[C@@H]1N(C)[C@]1(N)C(=O)O	-50.3 ± 0.6
C/C=C(\N)C=O.C=NO	-5.2 ± 0.6
C/C=C(/N)C=O.C=NO	-1.2 ± 0.6
C=NC(C)C(N)=C=O.O	-21.2 ± 0.6  (loss of water)
C/N=C(\C)C(N)=C=O.O	-30.7 ± 0.6  (loss of water)
CCC(N)=C=O.CN=O	+24.2 ± 0.6

From C[C@@H](S)[C@H](NO)N(C)O
C=N[C@@H](NO)[C@@H](C)S.O	-21.3 ± 0.6  (loss of water)
CC(S)C(=N)N(C)O.O	-32.6 ± 0.6  (loss of water)
C/N=C(\NO)C(C)S.O	-27.4 ± 0.7  (loss of water)
CC=S.CN(O)CNO	+24.3 ± 0.6